Lowest calculated barriers found (electronic energies, gas phase; products apart; closed-shell steps only; from a machine-learned potential)

Reactions of CC(=O)OCCCCOS(C)(=O)=O
  C=CCCOS(C)(=O)=O.CC(=O)O   Ea = 54.2 ± 0.9 kcal/mol, reaction energy 15.7 ± 0.9 kcal/mol  (loss of acetic acid)
  C=S(=O)(O)OCCCCOC(C)=O   Ea = 69.4 ± 0.9 kcal/mol, reaction energy 48.2 ± 0.9 kcal/mol  ([1,3] hydrogen shift)
  CC(=O)OCCCC1OS1(C)(=O)O   Ea = 80.5 ± 0.9 kcal/mol, reaction energy 60.8 ± 0.9 kcal/mol
  CC(=O)OCCCC=O.C[SH](=O)=O   Ea = 97.8 ± 0.9 kcal/mol, reaction energy 26.7 ± 0.9 kcal/mol

* * *

Reactions of CCCCP(=O)(OC)OC
  CCCC=P(O)(OC)OC   Ea = 66.4 ± 0.7 kcal/mol, reaction energy 44.7 ± 0.7 kcal/mol  ([1,3] hydrogen shift)
  CCCCP1(O)(OC)CO1   Ea = 68.1 ± 0.7 kcal/mol, reaction energy 51.3 ± 0.7 kcal/mol
  COP1(O)(OC)CCCC1   Ea = 72.0 ± 0.7 kcal/mol, reaction energy 38.6 ± 0.7 kcal/mol
  CCC1CP1(O)(OC)OC   Ea = 80.1 ± 0.7 kcal/mol, reaction energy 62.1 ± 0.7 kcal/mol
  C=CC.C=P(O)(OC)OC   Ea = 85.0 ± 0.7 kcal/mol, reaction energy 65.0 ± 0.7 kcal/mol  (loss of propene)
  C=C.CCP(=O)(OC)OC   Ea = 95.3 ± 2.1 kcal/mol, reaction energy 25.8 ± 0.7 kcal/mol  (loss of ethylene)
  C=P(OC)(OC)OCCC   Ea = 101.8 ± 0.7 kcal/mol, reaction energy 51.2 ± 0.7 kcal/mol  ([1,3] shift of a group)